Loss of water, calculated (gas phase, no zero-point energy; closed-shell steps only; machine-learned potential)

(barrier; eV)
C=C(C)CC(C)(N)O | C=C(C)/C=C(\C)N.O | 2.50 ± 0.02
CC(C)(O)/N=C/C=N/O | CC(C)(O)/N=C/C#N.O | 2.84 ± 0.03
C[C@H](O)[C@H]([SiH3])NC=C=N | C/C=C(\[SiH3])NC=C=N.O | 2.85 ± 0.03
CC(O)(CO)CS | C/C(=C/S)CO.O | 3.06 ± 0.02
C/C=C/CC(C)O | C=CC/C=C/C.O | 3.09 ± 0.01
CCC(C)(C)C(F)CO | C=C(F)C(C)(C)CC.O | 3.34 ± 0.03